[R]C1C=C(CO)C1 (ring opening): calculated barriers for 5 substituents R (gas phase, no zero-point energy; lowest routes found; ±0.4 kcal/mol)

R = cyano: N#CC1C=C(CO)C1 → C=C(/C=C/C#N)CO

| R | barrier relative to R = H (kcal/mol) | reaction energy (kcal/mol) |
|---|---|---|
| H | 0.0 | -9.9 |
| oxiranyl | -1.0 | -10.0 |
| cyano | -0.6 | -11.3 |
| vinyl | -6.2 | -14.7 |
| 2-thienyl | -5.7 | -13.8 |
(R = H: 35.4 kcal/mol)